Easiest reactions found, calculated (gas phase, electronic energies; products apart; from a machine-learned potential, ±3 kJ/mol)

Reactant: C=C(C)/C(=N\C)C(Br)CO
Product: C=NC(=C(C)C)C(Br)CO
Barrier: 171 kJ/mol
Reaction energy: +16 kJ/mol

Reactant: C=C(C)/C(=N\C)C(Br)CO
Product: C/N=C1\[C@H](C)COC[C@H]1Br
Barrier: 304 kJ/mol
Reaction energy: -24 kJ/mol

Reactant: C=C(C)/C(=N\C)C(Br)CO
Product: C=C(C)/C(CBr)=N\C.C=O
Barrier: 422 kJ/mol
Reaction energy: +99 kJ/mol